Calculated reaction energies (gas phase, electronic energies; reactants and products apart; closed-shell steps only; machine-learned potential)

# CC1(C)[S+]2C[BH-]2CC1(O)Br

| product | reaction energy (kcal/mol) | kind |
|---|---|---|
| Br.CC1(C)C(=O)C[BH-]2C[S+]21 | 5.5 ± 0.7 | loss of hydrogen bromide |
| CB1CC(O)(Br)C(C)(C)S1 | -29.6 ± 0.7 |  |
| C[BH-]1C[S+]1C(C)(C)C(=O)Br | 7.2 ± 0.7 |  |
| CC(C)[S+]1C[BH-]1CC(=O)Br | -1.1 ± 0.7 |  |


# COC(O)(F)Br.NC1=CCC1Br

| product | reaction energy (kcal/mol) | kind |
|---|---|---|
| COC(O)(F)Br.N=C1CCC1Br | -2.6 ± 0.8 |  |
| CO[C@](F)(Br)O[C@H]1C[C@H](Br)[C@@H]1N | -13.3 ± 0.8 | addition |


# CC#CON[C@]1(N)C[C@@H]1C

| product | reaction energy (kcal/mol) | kind |
|---|---|---|
| CC(=C=O)N[C@]1(N)C[C@@H]1C | -59.4 ± 0.7 | [1,3] shift of a group |
| CC#CO/N=C1\CC1C.N | 20.6 ± 0.7 | loss of ammonia |


# CCNOCC(=S)CC

| product | reaction energy (kcal/mol) | kind |
|---|---|---|
| CCC(=S)C=O.CCN | -26.9 ± 0.6 |  |
| CCNO/C=C(/S)CC | -1.1 ± 0.6 | [1,3] hydrogen shift |
| CC=N.CCC(=S)CO | -25.5 ± 0.6 |  |
| CCN1OCC1(S)CC | 3.8 ± 0.6 |  |


# CC(/N=C(\Br)C=N)=N/C(C)C

| product | reaction energy (kcal/mol) | kind |
|---|---|---|
| CC(C)=N/C(C)=N\C(Br)C=N | -0.6 ± 0.8 | [1,5] hydrogen shift |
| C/C(=N/[C@H](Br)C=N)N1C[C@@H]1C | 19.3 ± 0.8 |  |


# CC(Cl)=C=C1C2NOCN12

| product | reaction energy (kcal/mol) | kind |
|---|---|---|
| C=NC(=C=C(C)Cl)/C=[NH+]\[O-] | -16.5 ± 0.7 |  |
| C[C@H](Cl)C#C[C@H]1N=CON1 | -31.4 ± 0.7 |  |
| C=C(Cl)C#CC1NCON1 | -15.3 ± 0.7 |  |
| C=C=C=C1C2NOCN12.Cl | 26.1 ± 0.7 | loss of hydrogen chloride |
| C/C(Cl)=C\C1=[N+]2CO[N-]C12 | 13.0 ± 2.1 | [1,4] hydrogen shift |


# C=C(OCC)C1=CC1

| product | reaction energy (kcal/mol) | kind |
|---|---|---|
| C=C.CC(=O)C1=CC1 | 10.2 ± 0.3 | loss of ethylene |
| CCOC(C)=C1C=C1 | 12.0 ± 0.3 | [1,5] hydrogen shift |
| CCOC1=C2CC2C1 | 22.5 ± 0.3 | ring closure (ring of 4) |


# CN1C=CC=C(C(N)=O)C1

| product | reaction energy (kcal/mol) | kind |
|---|---|---|
| C=C(/C=C\C=N\C)C(N)=O | 17.4 ± 0.7 | ring opening |
| CC1(C(N)=O)C=CC=NC1 | -2.4 ± 0.7 | [1,5] shift of a group |
| C[N+]1=CC=CC(C(=N)[O-])C1 | 36.6 ± 0.7 | [1,3] hydrogen shift |